Calculated reactions and barriers (gas phase, electronic energies; reactants and products apart; closed-shell steps only)

C1=N[C@@H:1]2N[C@H:4]1[O:3][CH2:2]2 → [CH2:2]=[O:3].c1n[cH:1][nH][cH:4]1 (retro-[4+2] cycloaddition): broken C1-C2, O3-C4; ΔE = -7.8 ± 0.5 kcal/mol   barrier 18.0 ± 0.5 kcal/mol

C1O[C@H:2]2[CH:1]=N[C@@H]1[NH:3]2 → C1O[CH:2]=[N:3]C1N=[CH2:1] (rearrangement): broken C1-C2, N3-H4; formed C1-H4; ΔE = -4.9 ± 0.5 kcal/mol   barrier 64.0 ± 0.5 kcal/mol

C1O[C@@H:2]2N[C@H]1N=[CH:1]2 → C1O[CH2:2]NC1[N+]#[C-:1] (rearrangement): broken C1-C2, C1-H3; formed C2-H3; ΔE = 9.3 ± 0.5 kcal/mol   barrier 71.5 ± 0.5 kcal/mol

C/C=C/[C:1]#[C:2][CH2:3][OH:4] → C/C=C/[CH:1]=[CH:2]/[CH:3]=[O:4] (rearrangement): broken C3-H5, O4-H6; formed C1-H6, C2-H5; ΔE = -29.3 ± 0.3 kcal/mol   barrier 70.0 ± 0.3 kcal/mol

C/C=[CH:1]/C#C[CH2:2][OH:3] → CC=[C:1]=C=C=[CH2:2].[OH2:3] (loss of water): broken C1-H4, C2-O3; formed O3-H4; ΔE = 27.4 ± 0.4 kcal/mol   barrier 80.9 ± 0.3 kcal/mol

OC[C:2]#C/C=C/[CH3:1] → OC[CH:2]=C=CC=[CH2:1] ([1,5] hydrogen shift): broken C1-H3; formed C2-H3; ΔE = 0.4 ± 0.3 kcal/mol   barrier 81.1 ± 0.3 kcal/mol

C/[CH:1]=C/C#C[CH2:2][OH:3] → C[CH:1](C=C=C=[CH2:2])[OH:3] ([1,5] shift of a group): broken C2-O3; formed C1-O3; ΔE = 7.3 ± 0.3 kcal/mol   barrier 84.5 ± 0.3 kcal/mol

CN(C=O)[CH:2]=[O:3].OC1(Cl)CN1[OH:1] → CN(C=O)[C@H:2]([O:1]N1C[C@@]1(O)Cl)[OH:3] (addition): broken O1-H4; formed O1-C2, H4-O3; ΔE = -8.5 ± 0.8 kcal/mol   barrier 28.8 ± 0.8 kcal/mol

CC(Cl)/[N:4]=C/[O:3][C:2](=S)[NH:1]C → CC(Cl)[NH:4]C=[O:3].C[N:1]=[C:2]=S (fragmentation): broken N1-H5, C2-O3; formed N4-H5; ΔE = -2.9 ± 0.7 kcal/mol   barrier 19.6 ± 0.7 kcal/mol

CN[C:1](=S)[O:2]/C=[N:3]/C(C)Cl → CN[C:1](=S)[N:3](C=[O:2])C(C)Cl ([1,3] shift of a group): broken C1-O2; formed C1-N3; ΔE = -19.0 ± 0.7 kcal/mol   barrier 36.5 ± 0.7 kcal/mol

CCC1[CH2:1][SiH2:2]1.NSC([N+]#[C-:3])=[O:4] → CCC1[CH2:1][C:3]N=C(SN)[O:4][SiH2:2]1 (two become one): broken C1-Si2; formed C1-C3, Si2-O4; ΔE = -28.3 ± 0.8 kcal/mol   barrier 33.1 ± 0.8 kcal/mol

CC[CH:1]1C[SiH2:2]1.NSC(=O)[N+]#[C-:3] → CC[CH:1](C[SiH2-:2])[C:3]#[N+]C(=O)SN (two become one): broken C1-Si2; formed C1-C3; ΔE = 12.1 ± 2.2 kcal/mol   barrier 34.6 ± 2.1 kcal/mol

CCC1C[SiH2:1]1.[C-]#[N+][C:2](SN)=[O:3] → [C-]#[N+][C@H:2](SN)[O:3][Si@H:1]1C[C@H]1CC (addition): broken Si1-H4; formed Si1-O3, H4-C2; ΔE = -31.1 ± 0.8 kcal/mol   barrier 39.1 ± 0.8 kcal/mol

CCC1C[SiH2:1]1.NSC([N+]#[C-:2])=[O:3] → CC[C@@H]1C[Si@@H:1]1[C:2]/N=C(/SN)[OH:3] (addition): broken Si1-H4; formed Si1-C2, H4-O3; ΔE = 9.0 ± 0.8 kcal/mol   barrier 42.0 ± 2.1 kcal/mol

CCC(C[SiH3:1])(NC)[C:2](C)=[O:3] → CC[C@]1(NC)C[SiH2:1][O:3][C@H:2]1C (rearrangement): broken Si1-H4; formed Si1-O3, C2-H4; ΔE = -31.8 ± 0.7 kcal/mol   barrier 44.6 ± 0.7 kcal/mol

CNC(C[CH3:1])(C(C)=O)[CH2:2][SiH3:3] → CNC(C[CH2:1][SiH3:3])(C(C)=O)[CH3:2] (rearrangement): broken C1-H4, C2-Si3; formed C1-Si3, C2-H4; ΔE = 0.2 ± 0.7 kcal/mol   barrier 91.1 ± 0.7 kcal/mol

CC[C:1](C(C)=O)([CH2:2][SiH3])[NH:3]C → CC/[C:1](C(C)=O)=[N:3]/C.[SiH3][CH3:2] (fragmentation): broken C1-C2, N3-H4; formed C2-H4; ΔE = 15.6 ± 0.7 kcal/mol   barrier 98.4 ± 0.7 kcal/mol

CC1=C(C)[CH:2]([O:1]C)[NH:3]C1 → CC1=C(C)[CH:2]=[N:3]C1.C[OH:1] (loss of methanol): broken O1-C2, N3-H4; formed O1-H4; ΔE = 8.5 ± 0.6 kcal/mol   barrier 46.6 ± 0.6 kcal/mol

CC1=[C:4](C)CN[CH:3]1[O:2][CH3:1] → CC1=[CH:3]NC[CH:4]1C.[CH2:1]=[O:2] (loss of formaldehyde): broken C1-H5, O2-C3; formed C4-H5; ΔE = 15.9 ± 0.6 kcal/mol   barrier 48.9 ± 0.6 kcal/mol

CC1=C(C)[CH2:3]N[CH:2]1[O:1]C → C[OH:1].Cc1c(C)[cH:3][nH][cH:2]1 (loss of methanol): broken O1-C2, C3-H4; formed O1-H4; ΔE = -3.3 ± 0.6 kcal/mol   barrier 52.0 ± 0.6 kcal/mol

CC1=[C:3](C)CN[CH:2]1[O:1]C → CC1=[CH:2]NC[C:3]1(C)[O:1]C ([1,3] shift of a group): broken O1-C2; formed O1-C3; ΔE = 4.2 ± 0.6 kcal/mol   barrier 55.5 ± 0.6 kcal/mol

C/C(=C\[OH:1])[C@H:2]1[CH2:3][C@H:4]1[Br:5] → C/C(C=[O:1])=[CH:2]/[CH:4]=[CH2:3].[BrH:5] (loss of hydrogen bromide): broken O1-H6, C2-C3, C4-Br5; formed Br5-H6; ΔE = -2.0 ± 0.6 kcal/mol   barrier 34.1 ± 0.6 kcal/mol

C/C(=[CH:1]\O)[C@@H:2]1[C@H](Br)[CH2:3]1 → CC1=[CH:2][C@H](Br)[CH2:3][C@@H:1]1O ([1,3] shift of a group): broken C2-C3; formed C1-C3; ΔE = -26.2 ± 0.6 kcal/mol   barrier 46.9 ± 2.1 kcal/mol

C/C(=C\O)[C@H:1]1[CH2:2][C@H:3]1Br → C/C(=C\O)[C:1](=[CH2:2])[CH2:3]Br (rearrangement): broken C1-H4, C2-C3; formed C3-H4; ΔE = -12.0 ± 0.6 kcal/mol   barrier 71.0 ± 0.6 kcal/mol

C/C(=C\O)[C@H:1]1[CH2:2][C@H:3]1Br → CC(=C\O)/[C:1]([CH3:2])=[CH:3]\Br (rearrangement): broken C1-H4, C2-C3; formed C2-H4; ΔE = -9.1 ± 0.6 kcal/mol   barrier 72.0 ± 2.1 kcal/mol

C/C(=C\O)[C@H]1[CH2:1][C@H:2]1[Br:3] → C/C(=C\O)C1[CH:1]=[CH:2]1.[BrH:3] (loss of hydrogen bromide): broken C1-H4, C2-Br3; formed Br3-H4; ΔE = 45.0 ± 0.6 kcal/mol   barrier 76.9 ± 0.6 kcal/mol

C[C@H:1]1OC[C@:2](C)([CH:3]=[S:4])[O:5]1 → C[C:1](OC[C:2]1(C)[CH2:3][S:4]1)=[O:5] (rearrangement): broken C1-H6, C2-O5; formed C2-S4, C3-H6; ΔE = -21.4 ± 0.6 kcal/mol   barrier 37.1 ± 0.6 kcal/mol

C=C=NC[C@](C)(F)[C@H:1]([OH:2])[SH:3] → C=C=NCC(C)(F)[CH:1]=[S:3].[OH2:2] (loss of water): broken C1-O2, S3-H4; formed O2-H4; ΔE = 14.4 ± 0.7 kcal/mol   barrier 33.2 ± 0.7 kcal/mol

C=C=NC[C@](C)(F)[C@H:1]([OH:2])[SH:3] → C=C=NCC(C)(F)[CH:1]=[O:2].[SH2:3] (loss of hydrogen sulfide): broken C1-S3, O2-H4; formed S3-H4; ΔE = 13.4 ± 0.7 kcal/mol   barrier 51.5 ± 0.7 kcal/mol

CC(C)(C)C(=O)[N:1](C)[OH:2] → CC(C)(C)C(=O)[NH+:1](C)[O-:2] ([1,2] hydrogen shift): broken O2-H3; formed N1-H3; ΔE = 23.7 ± 0.6 kcal/mol   barrier 50.7 ± 0.6 kcal/mol

CC(C)(C)C([N:2](O)[CH3:1])=[O:3] → CC(C)(C)/C(=[N:2]\O)[O:3][CH3:1] ([1,3] shift of a group): broken C1-N2; formed C1-O3; ΔE = 11.1 ± 0.6 kcal/mol   barrier 67.8 ± 0.6 kcal/mol

CC(C)(C)[C:4](=O)[N:2]([CH3:1])[OH:3] → CC(C)(C)[C:4](=O)[OH:3].[CH2:1]=[NH:2] (fragmentation): broken C1-H5, N2-O3, N2-C4; formed N2-H5, O3-C4; ΔE = -24.6 ± 0.6 kcal/mol   barrier 80.0 ± 0.6 kcal/mol

CC(C)(C)[C:3]([N:2](O)[CH3:1])=[O:4] → CC(C)(C)[C:3][OH:4].O[N:2]=[CH2:1] (fragmentation): broken C1-H5, N2-C3; formed O4-H5; ΔE = 74.7 ± 0.6 kcal/mol   barrier 92.0 ± 0.7 kcal/mol

FC1CC=C1[NH2:3].NC1CN1[CH:2]=[CH2:1] → N[C@@H]1CN1[C@@H:2]([CH3:1])[NH:3]C1=CC[C@H]1F (addition): broken N3-H4; formed C1-H4, C2-N3; ΔE = -21.9 ± 0.8 kcal/mol   barrier 46.8 ± 0.9 kcal/mol